Computed reactions, easiest found (gas phase, electronic energies; relative to separate molecules; ±0.8 kcal/mol)

# C=CC(F)(F)F.O=CCC(=O)O
* O=CCC(=O)OCCC(F)(F)F, activation energy 33.4 kcal/mol, reaction energy -17.9 kcal/mol
* O=C(O)/C=C/OCCC(F)(F)F, activation energy 36.3 kcal/mol, reaction energy -16.6 kcal/mol
* CC(OC(=O)CC=O)C(F)(F)F, activation energy 59.7 kcal/mol, reaction energy -18.0 kcal/mol
* O=CCC(=O)CC(O)C(F)(F)F, activation energy 61.1 kcal/mol, reaction energy -7.5 kcal/mol
* O=CCC(CC(=O)O)C(F)(F)F, activation energy 70.2 kcal/mol, reaction energy -29.2 kcal/mol